Computed reactions and barriers (gas phase, electronic energies; from a machine-learned potential, ±2 kJ/mol)

reactant: C/C(=N/[OH:1])[CH:2]1C[O:3]1
product: C/C(N=[O:1])=[CH:2]/C[OH:3]
bonds: broken O1-H4, C2-O3; formed O3-H4
barrier: 154 kJ/mol
reaction energy: 13 kJ/mol